Calculated relative energies of isomers, kcal/mol (electronic energies, gas phase; best shapes found; from a machine-learned potential, ±0.6 kcal/mol)

isomer,energy
C/C=C/C(C)=C(/S)CO,0.0
C/C=C/C(C)C(=S)CO,0.5
C[C@H]1C[C@]2(C)S[C@]12CO,4.7
C[C@H]1[C@@H]2OC[C@@]1(S)[C@H]2C,6.9
CC1=C[C@H](C)[C@]1(S)CO,7.2
C[C@H]1C[C@@]2(C)OC[C@@]12S,12.6

isomer,energy
COC(=O)C(C)CO,0.0
CO[C@H](O)[C@@H](C)C=O,17.3
C=C(CO)C(O)OC,31.9
CO[C@H](O)[C@@]1(C)CO1,37.5

isomer,energy
C=C(C)NC(=C)C(C)=O,0.0
C=C1OCC(C)N=C1C,0.7
C=C1NC(C)COC1=C,10.7
C=C(C)NC(=C)C(=C)O,14.9
C=CCOC(=C)C(C)=N,19.9
CC1COC2=C(CC2)N1,21.4
C=CCOC(=C)C(=C)N,24.9
C=C1OCC(C)=[NH+][C-]1C,31.5

isomer,energy
C[C@@H]1C[C@H]2CO[C@@H]1S2,0.0
CC1(S)CC=COC1,6.7
CC1=COCC(S)C1,6.9
C[C@]12COC[C@H](C1)S2,14.3
C=C(C)COCC=S,34.2